Isomers by computed energy, kcal/mol (electronic energies, gas phase; best shapes found; ±0.6 kcal/mol)

| isomer | energy |
|---|---|
| C=C1C(Cl)=C(C)C1N | 0.0 |
| C=C1[CH-][NH+]=C(C)C1Cl | 5.7 |
| C=C1[C@@H](Cl)[C@]2(C)N[C@H]12 | 13.3 |
| C=C[C@@H](Cl)[C@@]1(C)C=N1 | 17.5 |
| C[C@]12[C@H](Cl)[C@]3(C)[C@H]1N23 | 23.4 |